Isomers by computed energy, kcal/mol (gas phase, electronic energies; best shapes found)

isomer,energy
O[C@@]1(F)CC[C@H](S)C1,0.0
CCC(O)(F)CC=S,14.2 ± 0.6
CCC(O)(F)/C=C/S,14.9 ± 0.6
C[C@@H]1[C@H](S)C[C@]1(O)F,17.5 ± 0.6
CC[C@@]1(F)C[C@H](S)O1,21.0 ± 0.6

isomer,energy
CCC#CC(=S)CNN,0.0
CCC#CC1(S)CNN1,14.7 ± 0.6
CC/C=C1/N2NCC12S,20.9 ± 0.6

isomer,energy
C#C/C(C=C)=C\C,0.0
C=C=C(C=C)C=C,4.8 ± 0.3
C#CC1=CCC1C,10.0 ± 0.3

isomer,energy
O=C(O)C1(O)C=CCC1,0.0
O=C(O)C1=CCCCO1,4.4 ± 0.4
CC1CC=C(C(=O)O)O1,5.8 ± 0.4
O=C1CCCCOC1=O,8.6 ± 0.4
C=CCCC(=O)C(=O)O,10.0 ± 0.4
C=CC/C=C(\O)C(=O)O,13.0 ± 0.4
C=CCCC1(O)OC1=O,39.7 ± 0.4